Addition, calculated barrier and reaction energy (electronic energies, gas phase; relative to separate molecules; closed-shell steps only)

barrier, reaction energy in kcal/mol
COC(=O)C=N.CP(C)C | CO/C(O)=C/NCP(C)C | 68.3 ± 0.7 | +12.6 ± 0.7
C=CCC=N.c1c[nH]cn1 | C=CC[C@H](N)[C@H]1C=NC=N1 | 26.0 ± 0.7 | -4.2 ± 0.7
C=C=C(Br)PS.Oc1nccs1 | C/C(Oc1nccs1)=C(/Br)PS | 48.7 ± 0.9 | -27.9 ± 0.8
C1=CCC=C1.CC(=O)CC=N | CC(=O)[C@H](C=N)[C@H]1C=CCC1 | 42.7 ± 2.1 | -19.2 ± 0.8
N=C[SiH3].P | NC([SiH3])P | 31.9 ± 0.3 | -22.6 ± 0.3
N=CC1CC1.c1ccoc1 | N=C(C1CC1)C1C=CCO1 | 56.2 ± 0.7 | -8.0 ± 0.7
C=C(C)C=N.O=CO | C=C(C)/C=N/C(O)O | 37.9 ± 0.6 | -1.7 ± 0.6
N=CC1CC1.O | NC(O)C1CC1 | 42.4 ± 0.4 | -11.2 ± 0.4
C=CC(=C)OC.N=CCN | C/C=C(\CC(=N)CN)OC | 43.3 ± 0.7 | -25.1 ± 0.7
CCO.N=CCN | CCOC(N)CN | 37.9 ± 0.5 | -17.6 ± 0.5